Easiest reactions found, calculated (electronic energies, gas phase; relative to separate molecules; machine-learned potential, ±0.6 kcal/mol)

# C=C=C(F)C=N.CC1(C=S)[BH2-][OH+]1
→ C=C1C(F)=CNS[C@@H]1[C@@]1(C)[BH2-][OH+]1: barrier 26 kcal/mol   ΔE = -43 kcal/mol  ([4+2] cycloaddition)
→ C=C(BC(C)(O)C=S)/C(F)=C\N: barrier 29 kcal/mol   ΔE = -39 kcal/mol

# BC(C)=C=CC(C)=N
→ BN/C(C)=C\C#CC: barrier 28 kcal/mol   ΔE = -30 kcal/mol  ([1,5] shift of a group)
→ BC(C)=C=CC(=C)N: barrier 67 kcal/mol   ΔE = 4 kcal/mol  ([1,3] hydrogen shift)
→ BC(C)C1=CC(C)=N1: barrier 93 kcal/mol   ΔE = 36 kcal/mol
→ BC1(C)C=CC(C)=N1: barrier 108 kcal/mol   ΔE = -24 kcal/mol

# FC1CC=C1Cl.Fc1[nH]c[c-][nH+]1
→ Fc1nc([C@@]2(Cl)CC[C@@H]2F)c[nH]1: barrier 12 kcal/mol   ΔE = -85 kcal/mol  (addition)